[R]C(C)[O-] ([1,3] hydrogen shift): calculated barriers for 45 substituents R (gas phase, electronic energies; lowest routes found; machine-learned potential, ±0.5 kcal/mol)

R = 4-methylphenyl: Cc1ccc(C(C)[O-])cc1 → [CH2-]C(O)c1ccc(C)cc1

barrier, kcal/mol
CC([O-])S(C)(=O)=O → [CH2-]C(O)S(C)(=O)=O: 47
CC([O-])C(F)F → [CH2-]C(O)C(F)F: 39
CC([O-])c1ccc(N)cc1 → [CH2-]C(O)c1ccc(N)cc1: 39
CC([O-])C(N)=O → [CH2-]C(O)C(N)=O: 42
CC([O-])CCO → [CH2-]C(O)CCO: 44
C=CC(C)[O-] → C=CC([CH2-])O: 38
CC([O-])Cc1ccccc1 → [CH2-]C(O)Cc1ccccc1: 40
CC([O-])C(=O)O → [CH2-]C(O)C(=O)O: 38
C#CC(C)[O-] → C#CC([CH2-])O: 38
CC([O-])c1ccc(C#N)cc1 → [CH2-]C(O)c1ccc(C#N)cc1: 40
CC([O-])c1ccc(C(F)(F)F)cc1 → [CH2-]C(O)c1ccc(C(F)(F)F)cc1: 40
CC([O-])c1ccc(Cl)cc1 → [CH2-]C(O)c1ccc(Cl)cc1: 40
CC([O-])c1ccco1 → [CH2-]C(O)c1ccco1: 39
COC(=O)C(C)[O-] → [CH2-]C(O)C(=O)OC: 39
CC([O-])C1CCC1 → [CH2-]C(O)C1CCC1: 41
COc1ccc(C(C)[O-])cc1 → [CH2-]C(O)c1ccc(OC)cc1: 40
CC([O-])c1ccc(F)cc1 → [CH2-]C(O)c1ccc(F)cc1: 40
Cc1ccc(C(C)[O-])cc1 → [CH2-]C(O)c1ccc(C)cc1: 39
CC([O-])c1ccncc1 → [CH2-]C(O)c1ccncc1: 39
CC([O-])C1CC1 → [CH2-]C(O)C1CC1: 39
C=CCC(C)[O-] → C=CCC([CH2-])O: 39
CC(C)[O-] → [CH2-]C(C)O: 38
CC([O-])C#N → [CH2-]C(O)C#N: 40
CC([O-])[Si](C)(C)C → [CH2-]C(O)[Si](C)(C)C: 37
CCC(C)[O-] → [CH2-]C(O)CC: 39
COCC(C)[O-] → [CH2-]C(O)COC: 38
C#CCC(C)[O-] → C#CCC([CH2-])O: 40
C=C(C)C(C)[O-] → C=C(C)C([CH2-])O: 40
CC([O-])CCl → [CH2-]C(O)CCl: 41
CC(=O)C(C)[O-] → [CH2-]C(O)C(C)=O: 37
CC([O-])c1ccccc1 → [CH2-]C(O)c1ccccc1: 39
CC#CC(C)[O-] → [CH2-]C(O)C#CC: 38
C[C@@H]([O-])[C@H]1CO1 → [CH2-][C@@H](O)[C@H]1CO1: 39
CC([O-])C(F)(F)F → [CH2-]C(O)C(F)(F)F: 40
CC(C)C(C)[O-] → [CH2-]C(O)C(C)C: 38
CC([O-])C(C)(C)C → [CH2-]C(O)C(C)(C)C: 38
CC([O-])CC#N → [CH2-]C(O)CC#N: 41
CC([O-])P(C)C → [CH2-]C(O)P(C)C: 42
CC(=O)CC(C)[O-] → [CH2-]C(O)CC(C)=O: 44
CC[O-] → [CH2-]CO: 37
CC([O-])S(C)=O → [CH2-]C(O)S(C)=O: 49
CC([O-])CF → [CH2-]C(O)CF: 40
CC([O-])N(C)C → [CH2-]C(O)N(C)C: 41
CC([O-])CO → [CH2-]C(O)CO: 41
CC([O-])c1cccs1 → [CH2-]C(O)c1cccs1: 41